Calculated start, saddle point and product (electronic energies, gas phase; from a machine-learned potential, ±0.6 kcal/mol)

NC[NH+]=C=NCCCl → C=CCl.C=[NH2+].N#CN

Reactant (Å):
C 1.275 -0.779 -1.682
N -0.003 -0.828 -1.008
C -0.582 -0.673 -0.007
N -1.344 -0.540 1.014
C 2.420 -1.071 -0.735
Cl 2.419 0.063 0.630
H 1.248 -1.504 -2.491
H 1.347 0.220 -2.107
H -1.527 -1.354 1.586
H 2.353 -2.077 -0.330
H 3.359 -0.960 -1.268
C -1.895 0.821 1.383
N -1.409 1.762 0.440
H -2.976 0.720 1.361
H -1.561 1.011 2.399
H -0.779 2.443 0.831
H -2.131 2.215 -0.093

Transition state (Å), 59.5 kcal/mol above it:
C 1.605 -0.326 -1.591
N -0.820 -0.522 -2.084
C -0.997 -0.720 -0.951
N -0.811 -0.881 0.368
C 1.871 -0.472 -0.235
Cl 2.270 0.935 0.717
H 1.603 -1.195 -2.236
H 1.446 0.644 -2.041
H -1.031 -1.819 0.699
H 0.708 -0.754 0.142
H 2.403 -1.365 0.081
C -1.351 0.248 1.274
N -1.115 1.485 0.650
H -2.408 0.038 1.413
H -0.816 0.106 2.208
H -0.400 2.049 1.076
H -1.938 2.019 0.436

Product (Å), at 7.4 kcal/mol:
C 2.489 0.969 -1.215
N -1.348 -1.366 -0.231
C -1.661 -2.402 -0.642
N -2.032 -3.604 -1.049
C 2.879 1.239 0.022
Cl 2.239 2.596 0.907
H 2.921 0.125 -1.732
H 1.770 1.583 -1.736
H -2.913 -3.675 -1.529
H -1.307 -4.230 -1.355
H 3.611 0.681 0.582
C -1.528 1.510 1.667
N -0.597 1.009 0.964
H -2.478 0.997 1.721
H -1.369 2.440 2.194
H 0.308 1.482 0.902
H -0.765 0.115 0.454

Changing bonds at start, saddle and product (Å; atoms numbered as listed): C1–N2 1.45, 2.48, 4.60; N4–C12 1.51, 1.54, 5.81; C5–H10 1.09, 1.26, 7.02; N4–H10 4.22, 1.54, 1.01


NC1=C(ON=C=O)C1 → N=C1CC1=O.N=C=O (loss of isocyanic acid)

Reactant (Å):
N -0.095 2.509 0.367
C 0.205 1.209 0.070
C 0.005 -0.066 0.048
O -0.725 -1.112 0.503
N -0.883 -2.048 -0.570
C -1.479 -3.087 -0.277
O -2.017 -4.113 -0.177
C 1.309 0.356 -0.530
H -0.791 2.634 1.083
H 0.708 3.102 0.491
H 2.236 0.239 0.033
H 1.440 0.339 -1.610

Transition state (Å), 2.7 kcal/mol above it:
N 0.013 2.306 0.058
C 0.375 1.043 0.278
C 0.124 -0.216 0.584
O -0.736 -1.123 0.923
N -1.833 -1.348 -0.352
C -1.667 -2.553 -0.584
O -1.565 -3.684 -0.848
C 1.447 0.056 -0.094
H -0.892 2.629 0.347
H 0.699 2.986 -0.206
H 2.359 0.001 0.492
H 1.584 -0.135 -1.159

Product (Å), at -54.9 kcal/mol:
N 0.187 1.103 -0.248
C 0.963 0.186 0.137
C 1.169 -1.138 0.691
O 0.760 -2.167 1.136
N -2.791 0.901 -0.477
C -3.437 -0.077 -0.773
O -4.175 -0.941 -1.050
C 2.384 -0.308 0.343
H -1.782 0.951 -0.363
H 0.712 1.912 -0.583
H 2.961 0.119 1.159
H 2.964 -0.578 -0.534

Bond lengths, start to saddle to product (Å; atoms in order): N1–H10 1.01, 1.00, 1.02; O4–N5 1.43, 1.70, 4.96; N5–H10 5.49, 5.02, 3.65